Calculated reaction path (gas phase, electronic energies; from a machine-learned potential, ±0.7 kcal/mol)

CC#CC(F)(C=O)N1CC1 → C=C=C1[C@H](O)[C@@]1(F)N1CC1

18
reactant, positions in Å
C 0.32 -1.22 -3.33
C 0.23 -0.54 -2.05
C 0.17 0.02 -0.98
C 0.03 0.74 0.29
F 1.27 1.25 0.64
C -0.94 1.91 0.12
O -0.65 3.05 0.38
N -0.53 -0.11 1.29
C 0.38 -0.99 2.01
C -0.19 0.21 2.68
H 0.02 -0.56 -4.14
H 1.34 -1.55 -3.51
H -0.33 -2.10 -3.34
H -1.94 1.61 -0.23
H 1.42 -0.95 1.74
H -0.02 -1.97 2.23
H -1.01 0.10 3.38
H 0.48 1.04 2.85

18
transition state, 56.5 kcal/mol above the reactant
C 0.16 -0.14 -3.29
C 0.25 -0.74 -2.07
C 0.24 -0.88 -0.82
C 0.16 0.06 0.32
F 1.38 0.64 0.56
C -0.73 0.87 -0.55
O -0.34 1.70 -1.44
N -0.48 -0.44 1.48
C 0.36 -1.11 2.46
C -0.20 0.23 2.74
H -0.25 1.14 -2.41
H 1.08 0.25 -3.71
H -0.59 -0.45 -4.00
H -1.77 0.56 -0.50
H 1.42 -1.17 2.24
H -0.08 -1.99 2.91
H -1.05 0.33 3.40
H 0.49 1.06 2.72

18
product, +30.8 kcal/mol relative to the reactant
C 0.44 -1.45 -3.13
C 0.13 -0.69 -2.11
C -0.17 0.06 -1.11
C 0.07 0.46 0.28
F 1.29 1.02 0.55
C -0.86 1.28 -0.60
O -0.45 2.54 -1.02
N -0.50 -0.29 1.33
C 0.41 -1.11 2.12
C -0.18 0.13 2.69
H -0.29 2.50 -1.96
H 1.28 -1.21 -3.77
H -0.12 -2.35 -3.34
H -1.91 1.19 -0.36
H 1.46 -1.08 1.86
H 0.02 -2.08 2.40
H -1.00 0.06 3.39
H 0.48 0.97 2.81

Bond lengths, start to saddle to product (Å; atoms in order): C1–H11 1.09, 1.61, 4.19; C3–C6 2.46, 2.01, 1.49; O7–H11 5.82, 1.12, 0.96


C[C@]1(S)[C@@H](CO)CO[C@H]2O[C@H]21 → C[C@@]1(S)C(=O)COC[C@@H]1CO

23
reactant, positions in Å
C 0.42 -1.70 -1.22
C -0.37 -0.54 -0.60
S -1.28 0.26 -1.98
C 0.59 0.41 0.14
C 1.38 1.35 -0.77
O 2.46 1.95 -0.08
C -0.12 1.20 1.22
O -0.64 0.35 2.23
C -1.46 -0.63 1.75
O -2.45 -0.25 0.81
C -1.38 -1.12 0.37
H 1.16 -1.33 -1.93
H -0.25 -2.38 -1.75
H 0.93 -2.25 -0.44
H -2.17 0.88 -1.20
H 1.31 -0.24 0.66
H 0.74 2.16 -1.10
H 1.73 0.82 -1.66
H 3.11 1.27 0.12
H 0.58 1.86 1.72
H -0.93 1.80 0.78
H -1.81 -1.26 2.56
H -1.72 -2.13 0.13

23
transition state, 43.1 kcal/mol above the reactant
C -0.04 -1.54 -1.38
C -0.50 -0.39 -0.50
S -1.56 0.77 -1.45
C 0.67 0.34 0.16
C 1.61 1.03 -0.83
O 2.72 1.63 -0.19
C 0.20 1.39 1.15
O -0.70 0.82 2.17
C -1.46 -0.14 1.83
O -2.58 -1.46 0.21
C -1.44 -0.96 0.60
H 0.44 -1.19 -2.29
H -0.91 -2.13 -1.66
H 0.66 -2.18 -0.83
H -2.63 -0.01 -1.14
H 1.26 -0.41 0.70
H 1.07 1.84 -1.34
H 1.93 0.32 -1.59
H 3.37 0.96 -0.01
H 1.01 1.81 1.72
H -0.38 2.17 0.66
H -2.16 -0.45 2.60
H -0.75 -1.72 1.18

23
product, -17.3 kcal/mol relative to the reactant
C -0.05 -1.59 -1.43
C -0.47 -0.48 -0.48
S -1.60 0.71 -1.33
C 0.73 0.31 0.08
C 1.43 1.18 -0.96
O 2.66 1.69 -0.46
C 0.35 1.13 1.30
O -0.19 0.32 2.32
C -1.43 -0.23 1.93
O -1.94 -2.08 0.53
C -1.33 -1.05 0.66
H 0.47 -1.18 -2.29
H -0.92 -2.15 -1.77
H 0.61 -2.29 -0.91
H -2.53 -0.21 -1.63
H 1.45 -0.45 0.42
H 0.82 2.06 -1.18
H 1.57 0.64 -1.89
H 3.28 0.96 -0.41
H 1.24 1.61 1.71
H -0.37 1.91 1.02
H -2.17 0.57 1.78
H -1.77 -0.88 2.73

Changing bonds at start, saddle and product (Å; atoms numbered as listed): C9–O10 1.41, 2.36, 2.38; C11–H23 1.08, 1.18, 2.12; C9–H23 2.22, 1.84, 1.09